Computed reactions and their energies (electronic energies, gas phase; products apart; closed-shell steps only; ±0.8 kcal/mol)

reactant: C[C@@H]1C=NN(CN)C[C@@]1(N)F
product: CC1C=NN(CN)CC1=N.F
reaction energy: 16 kcal/mol

reactant: C[C@@H]1C=NN(CN)C[C@@]1(N)F
product: C[C@@H]1[C@H]2NCN(C[C@@]1(N)F)N2
reaction energy: 2 kcal/mol

reactant: C[C@@H]1C=NN(CN)C[C@@]1(N)F
product: CC/C=N\N(CN)CC(=N)F
reaction energy: 21 kcal/mol